Calculated start, saddle point and product (electronic energies, gas phase; ±3 kJ/mol)

C=C(ON)C(C)C(=O)Cl → C=C1ONC(=O)C1C.Cl (loss of hydrogen chloride)

Reactant (Å):
C 0.6 -1.6 -1.1
C 0.6 -0.4 -0.7
O 1.5 0.5 -1.2
N 1.7 1.6 -0.4
C -0.5 0.2 0.1
C -1.7 -0.7 0.4
C 0.0 0.6 1.5
O 0.9 0.1 2.1
Cl -0.9 2.0 2.2
H -0.1 -2.4 -0.8
H 1.5 -2.0 -1.7
H 2.5 1.5 0.1
H 1.8 2.4 -1.0
H -0.9 1.1 -0.4
H -2.5 -0.2 1.0
H -1.4 -1.6 0.9
H -2.2 -1.0 -0.6

Transition state (Å), 64 kJ/mol above it:
C 0.4 -1.4 -1.8
C 0.4 -0.3 -1.0
O 1.5 0.6 -1.0
N 1.5 1.3 0.2
C -0.6 0.1 0.1
C -1.4 -1.0 0.7
C 0.4 0.7 1.1
O 0.7 0.4 2.2
Cl -0.5 3.0 1.1
H -0.4 -2.1 -1.8
H 1.2 -1.5 -2.5
H 2.4 1.2 0.6
H 1.2 2.3 0.0
H -1.2 0.9 -0.3
H -2.0 -0.6 1.5
H -0.7 -1.8 1.1
H -2.0 -1.5 -0.0

Product (Å), at -27 kJ/mol:
C 0.2 -1.0 -2.0
C 0.4 -0.3 -0.9
O 1.5 0.6 -0.8
N 1.5 1.1 0.5
C -0.5 -0.1 0.3
C -1.2 -1.4 0.8
C 0.5 0.5 1.3
O 0.5 0.5 2.5
Cl -0.3 3.7 -0.4
H -0.7 -1.7 -2.1
H 0.9 -1.0 -2.8
H 2.5 1.0 0.9
H 0.7 2.9 0.1
H -1.2 0.7 0.1
H -1.6 -1.2 1.8
H -0.4 -2.2 0.9
H -1.9 -1.7 0.1

Changing bonds at start, saddle and product (Å; atoms numbered as listed): N4-H13 1.01, 1.04, 2.07; C7-Cl9 1.79, 2.40, 3.73; N4-C7 2.68, 1.59, 1.40; Cl9-H13 4.21, 2.10, 1.29


C[C@@H]1O[C@](F)(Br)CN1N → C[C@H]1N=C[C@@](F)(Br)O1.N (loss of ammonia)

Reactant (Å):
C 0.8 0.5 1.8
C -0.1 -0.2 0.9
O 0.6 -1.2 0.1
C 0.7 -0.7 -1.1
F 0.1 -1.6 -2.0
Br 2.6 -0.7 -1.6
C 0.1 0.7 -1.1
N -0.9 0.6 -0.0
N -2.1 -0.0 -0.5
H 0.3 1.2 2.4
H 1.5 1.1 1.2
H 1.4 -0.2 2.4
H -0.8 -0.8 1.5
H 0.8 1.4 -0.9
H -0.4 0.9 -2.1
H -2.0 -1.0 -0.6
H -2.8 0.2 0.2

Transition state (Å), 264 kJ/mol above it:
C 1.0 0.3 1.7
C -0.1 -0.3 0.9
O 0.5 -1.3 -0.0
C 0.8 -0.6 -1.2
F 0.5 -1.5 -2.2
Br 2.8 -0.4 -1.3
C 0.0 0.7 -1.2
N -0.7 0.7 0.1
N -2.0 0.1 -0.5
H 0.5 1.0 2.5
H 1.7 0.9 1.1
H 1.6 -0.4 2.2
H -0.8 -0.8 1.5
H 0.7 1.6 -1.3
H -1.6 0.4 -1.5
H -2.1 -0.9 -0.3
H -2.8 0.6 -0.1

Product (Å), at -70 kJ/mol:
C 1.0 0.3 2.0
C 0.3 0.1 0.6
O 1.1 -0.9 -0.2
C 1.4 -0.2 -1.3
F 1.0 -0.9 -2.4
Br 3.4 -0.1 -1.5
C 0.8 1.1 -1.2
N 0.2 1.3 -0.1
N -2.9 -0.8 -0.2
H 0.3 1.0 2.6
H 1.9 0.8 1.8
H 1.1 -0.6 2.5
H -0.7 -0.4 0.8
H 0.9 1.9 -2.0
H -2.7 -0.7 -1.2
H -3.4 -1.7 -0.1
H -3.5 -0.1 0.1

Changing bonds at start, saddle and product (Å; atoms numbered as listed): C7-H15 1.08, 1.67, 3.97; N8-N9 1.43, 1.48, 3.71; N9-H15 2.44, 1.15, 1.01


CCC=C=C(N)SBr → Br.CCC#CC(N)=S (loss of hydrogen bromide)

Reactant (Å):
C 2.5 0.4 1.4
C 1.5 0.9 0.3
C 0.8 -0.2 -0.4
C -0.5 -0.3 -0.5
C -1.8 -0.3 -0.6
N -2.7 -0.9 0.3
S -2.6 0.8 -1.8
Br -3.7 -0.7 -2.9
H 1.9 -0.1 2.2
H 3.2 -0.3 0.9
H 3.0 1.2 1.8
H 0.8 1.6 0.8
H 2.1 1.5 -0.4
H 1.4 -0.9 -0.9
H -3.6 -1.2 -0.1
H -2.3 -1.7 0.8

Transition state (Å), 133 kJ/mol above it:
C 2.4 -0.3 0.7
C 1.6 0.9 0.1
C 0.2 0.5 -0.3
C -0.9 0.4 0.3
C -2.3 0.1 0.1
N -2.9 -0.7 1.1
S -2.8 0.4 -1.4
Br -0.7 -0.6 -3.1
H 1.9 -0.6 1.6
H 2.4 -1.1 0.0
H 3.4 0.0 0.9
H 1.6 1.7 0.7
H 2.1 1.2 -0.8
H 0.0 0.1 -1.4
H -3.8 -1.1 0.8
H -2.3 -1.1 1.7

Product (Å), at -23 kJ/mol:
C 2.4 -0.8 0.6
C 1.7 0.6 0.3
C 0.3 0.4 0.3
C -0.9 0.3 0.2
C -2.3 0.1 0.0
N -3.1 0.1 1.1
S -2.9 -0.1 -1.5
Br 0.3 0.1 -3.3
H 2.2 -1.1 1.6
H 2.2 -1.5 -0.1
H 3.5 -0.6 0.6
H 2.0 1.3 1.1
H 2.0 0.9 -0.7
H -0.9 0.0 -2.6
H -4.0 -0.1 1.1
H -2.6 0.2 2.0

Changing bonds at start, saddle and product (Å; atoms numbered as listed): C3-H14 1.09, 1.17, 3.19; S7-Br8 2.21, 2.87, 3.75; Br8-H14 5.54, 2.00, 1.44